Calculated reactions, lowest barriers found (gas phase, electronic energies; products apart; machine-learned potential)

Reactant: C#COC1CCC1
Product: C1=CCC1.C=C=O
Barrier: 35 ± 1 kcal/mol
Reaction energy: -10 ± 1 kcal/mol

Reactant: C#COC1CCC1
Product: O=C=CC1CCC1
Barrier: 62 ± 1 kcal/mol
Reaction energy: -38 ± 1 kcal/mol

Reactant: C#COC1CCC1
Product: C#COC=C.C=C
Barrier: 69 ± 2 kcal/mol
Reaction energy: +25 ± 1 kcal/mol

* * *

Reactant: C=C[BH-]1[SH+]C12COP2
Product: CC1[BH-]2[S+]1C21COP1
Barrier: 38 ± 1 kcal/mol
Reaction energy: -10 ± 1 kcal/mol